Loss of ethylene, calculated reaction energy (gas phase, electronic energies; products apart; closed-shell steps only; ±0.6 kcal/mol)

reaction energy in kcal/mol
CCCC(=O)[SiH](C)OC → C=C.C=C(O)[SiH](C)OC: 31
CCOC1=CP1 → C=C.OC1=CP1: 19
CCC=C=C(C=O)CC → C=C.CCCC#CC=O: 34
CCC(Cl)(CO)C(C)=O → C/C(O)=C(/Cl)CO.C=C: 38
C=CC(NC)OCC → C=C.CCO/C=N\C: 15
C=CC(C)(CC)/N=C/C → C/C=N/C(C)=C/C.C=C: 22